Lowest calculated barriers found (gas phase, no zero-point energy; products apart; closed-shell steps only)

From CSCCC(/C=C\S)CCS

| product | reaction energy (kcal/mol) | barrier (kcal/mol) |
|---|---|---|
| CSCC[C@@H]1CCS[C@@H]1CS | -17 ± 1 | 56 ± 1 |
| CCS.CSCC/C=C\C=S | +20 ± 1 | 67 ± 1 |
| C=S.CSCCC(C)/C=C\S | +25 ± 1 | 92 ± 1 |

From Br[C@]12C[C@H]1C2

| product | reaction energy (kcal/mol) | barrier (kcal/mol) |
|---|---|---|
| C=CC(=C)Br | -29 ± 1 | 40 ± 1 |
| BrCC1=CC1 | +4 ± 1 | 61 ± 2 |
| C=C1CC1Br | -8 ± 1 | 61 ± 2 |

From C=C=NC1(OC)COC1

| product | reaction energy (kcal/mol) | barrier (kcal/mol) |
|---|---|---|
| CC#N.COC1=COC1 | +1 ± 1 | 42 ± 1 |
| C=CN=C1COC1.C=O | +7 ± 1 | 46 ± 1 |
| C#C/N=C(/COC)OC | +3 ± 1 | 74 ± 1 |